Calculated start, saddle point and product (electronic energies, gas phase; from a machine-learned potential, ±3 kJ/mol)

C=CC(C)CC(=O)CS → CC1CCSCC(=O)C1

Reactant (Å):
C 2.135 1.471 -0.137
C 1.179 0.803 -0.778
C -0.302 1.015 -0.629
C -0.680 2.104 0.366
C -0.992 -0.327 -0.344
C -0.517 -1.065 0.890
O -0.110 -0.507 1.883
C -0.592 -2.579 0.839
S 0.761 -3.264 -0.167
H 1.908 2.249 0.578
H 3.177 1.245 -0.309
H 1.469 0.019 -1.472
H -0.676 1.324 -1.612
H -0.271 3.063 0.054
H -1.765 2.204 0.414
H -0.317 1.870 1.362
H -2.069 -0.170 -0.212
H -0.883 -0.987 -1.207
H -0.449 -2.967 1.843
H -1.545 -2.927 0.444
H 0.180 -3.094 -1.359

Transition state (Å), 222 kJ/mol above it:
C 1.888 0.187 0.011
C 0.980 0.301 -1.058
C -0.431 0.831 -0.824
C -0.439 2.146 -0.048
C -1.343 -0.235 -0.171
C -0.771 -0.835 1.098
O -0.618 -0.163 2.101
C -0.339 -2.279 1.048
S 1.145 -2.444 0.007
H 1.588 0.293 1.045
H 2.934 -0.007 -0.176
H 1.426 0.523 -2.023
H -0.858 1.019 -1.810
H 0.187 2.885 -0.547
H -1.453 2.542 0.016
H -0.076 2.006 0.968
H -2.295 0.232 0.088
H -1.532 -1.031 -0.891
H -0.102 -2.620 2.053
H -1.123 -2.906 0.622
H 0.874 -0.966 -1.065

Product (Å), at -88 kJ/mol:
C 1.685 -0.568 -0.193
C 0.917 0.189 -1.273
C -0.442 0.761 -0.862
C -0.286 1.983 0.039
C -1.401 -0.287 -0.258
C -1.035 -0.667 1.155
O -1.400 -0.006 2.103
C -0.178 -1.895 1.398
S 1.052 -2.235 0.126
H 1.724 -0.021 0.750
H 2.716 -0.718 -0.514
H 1.539 1.022 -1.613
H -0.923 1.095 -1.784
H 0.262 2.765 -0.487
H -1.256 2.379 0.336
H 0.253 1.750 0.956
H -2.399 0.149 -0.210
H -1.420 -1.172 -0.895
H 0.279 -1.797 2.380
H -0.837 -2.766 1.413
H 0.791 -0.481 -2.125

Bond lengths, start to saddle to product (Å; atoms in order): S9–H21 1.34, 1.84, 2.87; C1–S9 4.93, 2.73, 1.81; C2–H21 4.06, 1.27, 1.09